Computed barriers and reaction energies (gas phase, no zero-point energy; reactants and products apart; closed-shell steps only)

reactant: CC[CH2:1][O:2][N:3](C)C=[NH:4]
product: C/[N:3]=C/[NH2:4].CC[CH:1]=[O:2]
bonds: broken C1–H5, O2–N3; formed N4–H5
barrier: 40 ± 1 kcal/mol
reaction energy: -29 ± 1 kcal/mol

reactant: CC[CH2:1][O:2][N:3](C)C=[NH:4]
product: C/[N:3]=C\[NH2:4].CC[CH:1]=[O:2]
bonds: broken C1–H5, O2–N3; formed N4–H5
barrier: 48 ± 1 kcal/mol
reaction energy: -27 ± 1 kcal/mol

reactant: CCCO[N:1](C)[CH:2]=[NH:3]
product: CCCO[NH:1]C.[CH:2]#[N:3]
bonds: broken N1–C2, N3–H4; formed N1–H4
barrier: 61 ± 1 kcal/mol
reaction energy: 15 ± 1 kcal/mol

reactant: CCC[O:1][N:2](C)[CH:3]=N
product: CCC[OH:1].C[N:2]=[C:3]=N
bonds: broken O1–N2, C3–H4; formed O1–H4
barrier: 63 ± 2 kcal/mol
reaction energy: -19 ± 1 kcal/mol

reactant: CCC[O:1][N:2](C=N)[CH3:3]
product: CCC[OH:1].N=C[N:2]=[CH2:3]
bonds: broken O1–N2, C3–H4; formed O1–H4
barrier: 64 ± 1 kcal/mol
reaction energy: -12 ± 1 kcal/mol

reactant: CN(C=N)[O:3][CH2:2][CH2:1]C
product: CN(C=N)[OH:3].C[CH:1]=[CH2:2]
bonds: broken C1–H4, C2–O3; formed O3–H4
barrier: 66 ± 1 kcal/mol
reaction energy: 15 ± 1 kcal/mol


reactant: C[C@:1]12C(=O)[C@H](C[C@@H](Cl)[O:3]1)[NH:2]2
product: C[C:1]1=[N:2][C@@H](C[C@@H](Cl)[OH:3])C1=O
bonds: broken C1–O3, N2–H4; formed O3–H4
barrier: 43 ± 1 kcal/mol
reaction energy: 0 ± 1 kcal/mol


reactant: O=[C:3](Cl)[O:2]C=[CH2:1]
product: O=[C:3](Cl)[CH2:1]C=[O:2]
bonds: broken O2–C3; formed C1–C3
barrier: 55 ± 1 kcal/mol
reaction energy: -6 ± 1 kcal/mol

reactant: ClC([O:3][CH:2]=[CH2:1])=[O:4]
product: ClC(=[O:3])[OH:4].[CH:1]#[CH:2]
bonds: broken C1–H5, C2–O3; formed O4–H5
barrier: 58 ± 1 kcal/mol
reaction energy: 29 ± 1 kcal/mol


reactant: CNC1S[CH2:3]1.OC(N=[CH2:1])=[S:2]
product: CN[C@@H]1S[C@H:3]1[CH2:1]/N=C(/O)[SH:2]
bonds: broken C3–H4; formed C1–C3, S2–H4
barrier: 38 ± 1 kcal/mol
reaction energy: -21 ± 1 kcal/mol

reactant: CN[CH:3]1CS1.OC(N=[CH2:1])=[S:2]
product: CN[C:3]1([CH2:1]/N=C(/O)[SH:2])CS1
bonds: broken C3–H4; formed C1–C3, S2–H4
barrier: 38 ± 1 kcal/mol
reaction energy: -20 ± 1 kcal/mol

reactant: C1SC1N[CH3:3].OC(N=[CH2:1])=[S:2]
product: O/C(=N/[CH2:1][CH2:3]NC1CS1)[SH:2]
bonds: broken C3–H4; formed C1–C3, S2–H4
barrier: 44 ± 1 kcal/mol
reaction energy: -22 ± 1 kcal/mol


reactant: OC1N(O)[C:4]1=[CH2:3].S=CNC(=[O:1])[OH:2]
product: O[C@@H]1N(O)[C@:4]1([O:1]C(NC=S)=[O:2])[CH3:3]
bonds: broken O2–H5; formed O1–C4, H5–C3
barrier: 30 ± 1 kcal/mol
reaction energy: -25 ± 1 kcal/mol

reactant: C=C1C([OH:3])N1O.O[C:2](NC=S)=[O:1]
product: C=C1C([O:3][C:2](O)(NC=S)[OH:1])N1O
bonds: broken O3–H4; formed O1–H4, C2–O3
barrier: 49 ± 1 kcal/mol
reaction energy: 5 ± 1 kcal/mol

reactant: C=C1C(O)N1[OH:3].O=C(O)[NH:1][CH:2]=S
product: C=C1C(O)N1[O:3][CH:2]=S.O=C(O)[NH2:1]
bonds: broken N1–C2, O3–H4; formed N1–H4, C2–O3
barrier: 52 ± 1 kcal/mol
reaction energy: 3 ± 1 kcal/mol


reactant: S=C(CS)OC1=C[CH2:1][S:2]1
product: S=C(CS)OC(C=[CH2:1])=[S:2]
bonds: broken C1–S2
barrier: 28 ± 1 kcal/mol
reaction energy: -8 ± 1 kcal/mol

reactant: S=[C:1](C[SH:2])[O:3]C1=[CH:4]CS1
product: C1SC(=[O:3])[CH2:4]1.S=[C:1]1C[S:2]1
bonds: broken C1–O3, S2–H5; formed C1–S2, C4–H5
barrier: 42 ± 1 kcal/mol
reaction energy: -2 ± 1 kcal/mol

reactant: S=[C:1](CS)[O:2]C1=[CH:3]CS1
product: S=[C:1](CS)[CH:3]1CSC1=[O:2]
bonds: broken C1–O2; formed C1–C3
barrier: 45 ± 1 kcal/mol
reaction energy: -29 ± 1 kcal/mol

reactant: S=[C:1]([CH2:2]S)[O:3]C1=[CH:4]CS1
product: C1SC(=[O:3])[CH2:4]1.S=[C:1]=[CH:2]S
bonds: broken C1–O3, C2–H5; formed C4–H5
barrier: 49 ± 1 kcal/mol
reaction energy: 2 ± 1 kcal/mol


reactant: F[C:1]#C[S:2][CH:3]1CN[CH2:4]1
product: C1N[CH:4]=[CH:3]1.F[CH:1]=C=[S:2]
bonds: broken S2–C3, C4–H5; formed C1–H5
barrier: 35 ± 1 kcal/mol
reaction energy: 8 ± 1 kcal/mol

reactant: F[C:1]#CS[CH:2]1CNC1
product: F/[CH:1]=[C-]/[S+]=[C:2]1CNC1
bonds: broken C2–H3; formed C1–H3
barrier: 56 ± 1 kcal/mol
reaction energy: 18 ± 1 kcal/mol


reactant: C[C@@H]1CCOC[C@@:2]1([O:1]C)[CH3:3]
product: CC1CCOC[C:2]1=[CH2:3].C[OH:1]
bonds: broken O1–C2, C3–H4; formed O1–H4
barrier: 66 ± 1 kcal/mol
reaction energy: 20 ± 1 kcal/mol

reactant: C[C@H]1CCOC[C@@:3]1(C)[O:2][CH3:1]
product: C[C@H]1CCOC[C@@H:3]1C.[CH2:1]=[O:2]
bonds: broken C1–H4, O2–C3; formed C3–H4
barrier: 93 ± 2 kcal/mol
reaction energy: 11 ± 1 kcal/mol

reactant: CO[C@@:1]1([CH3:2])COCC[C@H:3]1C
product: CO[C:1](COCC[CH2:3]C)=[CH2:2]
bonds: broken C1–C3, C2–H4; formed C3–H4
barrier: 117 ± 1 kcal/mol
reaction energy: 20 ± 1 kcal/mol


reactant: CS[C:2](C)([S:1]C)[SiH3:3]
product: CS[CH:2](C)[SiH2:3][S:1]C
bonds: broken S1–C2, Si3–H4; formed S1–Si3, C2–H4
barrier: 52 ± 1 kcal/mol
reaction energy: -22 ± 1 kcal/mol

reactant: CS[C:1]([SiH3])([CH3:2])[S:3]C
product: CS[C:1]([SiH3])=[CH2:2].C[SH:3]
bonds: broken C1–S3, C2–H4; formed S3–H4
barrier: 61 ± 1 kcal/mol
reaction energy: 23 ± 1 kcal/mol

reactant: C[S:1][C:2](C)([SiH3])[S:3]C
product: C[S:1][S+:3](C)[C-:2](C)[SiH3]
bonds: broken S1–C2; formed S1–S3
barrier: 62 ± 2 kcal/mol
reaction energy: 32 ± 1 kcal/mol

reactant: CS[C:2](C)([S:1]C)[SiH3:3]
product: CS[C:2](C)=[SiH2:3].C[SH:1]
bonds: broken S1–C2, Si3–H4; formed S1–H4
barrier: 69 ± 1 kcal/mol
reaction energy: 39 ± 1 kcal/mol


reactant: C=N/[CH:1]=C(/N)N(C)C(=O)[NH2:2]
product: C=N[CH2:1]/C(N)=[N+](/C)C([O-])=[NH:2]
bonds: broken N2–H3; formed C1–H3
barrier: 34 ± 1 kcal/mol
reaction energy: 14 ± 1 kcal/mol

reactant: CN(C([NH2:3])=[O:4])/C(N)=C\[N:2]=[CH2:1]
product: CN1C(N)=C[NH:2][CH2:1][O:4]C1=[NH:3]
bonds: broken N3–H5; formed C1–O4, N2–H5
barrier: 43 ± 1 kcal/mol
reaction energy: 16 ± 1 kcal/mol

reactant: C=N/[CH:1]=C(\N(C)C(N)=O)[NH2:2]
product: C=N[CH2:1]C(N(C)C(N)=O)=[NH:2]
bonds: broken N2–H3; formed C1–H3
barrier: 63 ± 1 kcal/mol
reaction energy: -8 ± 1 kcal/mol

reactant: CN(C(N)=O)/C(=C\N=[CH2:1])[NH2:2]
product: CN(C(N)=O)C(/C=N\[CH3:1])=[NH:2]
bonds: broken N2–H3; formed C1–H3
barrier: 65 ± 2 kcal/mol
reaction energy: -6 ± 1 kcal/mol

reactant: CN(C(=O)[NH2:4])/C(N)=[CH:3]\[N:2]=[CH2:1]
product: C/[N+](C([O-])=[NH:4])=C(\N)[CH2:3][NH:2][CH:1]
bonds: broken C1–H5, N4–H6; formed N2–H6, C3–H5
barrier: 77 ± 1 kcal/mol
reaction energy: 47 ± 1 kcal/mol


reactant: C[Si@@H]1C[C@H:1](C)[C@@H:2]1[CH3:3]
product: C[SiH](C[CH2:1]C)[CH:2]=[CH2:3]
bonds: broken C1–C2, C3–H4; formed C1–H4
barrier: 63 ± 2 kcal/mol
reaction energy: 0 ± 1 kcal/mol


reactant: ClC1=N[O:1][S:2]C[CH:3]=C1
product: Cl/C(=C/[CH:3]1C[S:2]1)N=[O:1]
bonds: broken O1–S2; formed S2–C3
barrier: 37 ± 1 kcal/mol
reaction energy: 7 ± 1 kcal/mol

reactant: ClC1=N[O:1][S:2][CH2:3]C=C1
product: ClC(/C=C\[CH:3]=[S:2])=N/[OH:1]
bonds: broken O1–S2, C3–H4; formed O1–H4
barrier: 52 ± 1 kcal/mol
reaction energy: -5 ± 1 kcal/mol

reactant: Cl[C:1]1=N[O:2][S:3][CH2:4]C=C1
product: Cl[CH:1](/C=C\[CH:4]=[S:3])N=[O:2]
bonds: broken O2–S3, C4–H5; formed C1–H5
barrier: 55 ± 1 kcal/mol
reaction energy: 12 ± 1 kcal/mol